Calculated reactions and barriers (electronic energies, gas phase; reactants and products apart)

CS(=O)(=O)CC(C=[CH2:1])=[O:2].[PH3:3] → CS(=O)(=O)C/C(=C/[CH3:1])[O:2][PH2:3] (addition): broken P3-H4; formed C1-H4, O2-P3; activation energy 39.4 ± 2.1 kcal/mol, ΔE -16.5 ± 0.7 kcal/mol

CS(=O)(=O)CC(=O)[CH:2]=[CH2:1].[PH3:3] → CS(=O)(=O)CC(=O)[CH:2]([CH3:1])[PH2:3] (addition): broken P3-H4; formed C1-H4, C2-P3; activation energy 42.2 ± 2.1 kcal/mol, ΔE -25.9 ± 0.7 kcal/mol


C=C(C)CC(=O)[CH:2]=[CH2:1].[PH3:3] → C=C(C)CC(=O)[CH:2]([CH3:1])[PH2:3] (addition): broken P3-H4; formed C1-H4, C2-P3; activation energy 40.4 ± 2.1 kcal/mol, ΔE -26.3 ± 0.6 kcal/mol

C=CC(=O)C[C:1](C)=[CH2:2].[PH3:3] → C=CC(=O)C[C:1](C)([CH3:2])[PH2:3] (addition): broken P3-H4; formed C1-P3, C2-H4; activation energy 44.7 ± 0.6 kcal/mol, ΔE -22.1 ± 0.6 kcal/mol

C=C[C:1](CC(=C)C)=[O:2].[PH3:3] → C=C[C:1](CC(=C)C)([OH:2])[PH2:3] (addition): broken P3-H4; formed C1-P3, O2-H4; activation energy 45.6 ± 2.1 kcal/mol, ΔE -8.0 ± 0.6 kcal/mol

C=C[C:1](CC(=C)C)=[O:2].[PH3:3] → C=C[CH:1](CC(=C)C)[O:2][PH2:3] (addition): broken P3-H4; formed C1-H4, O2-P3; activation energy 63.6 ± 0.6 kcal/mol, ΔE -12.1 ± 0.6 kcal/mol


COc1ccc(/[CH:1]=[CH:2]/C(C)=O)cc1.[PH3:3] → COc1ccc([CH:1]([CH2:2]C(C)=O)[PH2:3])cc1 (addition): broken P3-H4; formed C1-P3, C2-H4; activation energy 41.5 ± 2.2 kcal/mol, ΔE -18.7 ± 1.0 kcal/mol


C(C(CC1CC1)=[O:2])=[CH2:1].[PH3:3] → C(=C(\CC1CC1)[OH:2])/[CH2:1][PH2:3] (addition): broken P3-H4; formed C1-P3, O2-H4; activation energy 33.0 ± 0.6 kcal/mol, ΔE -15.2 ± 0.6 kcal/mol

O=C(CC1CC1)[CH:2]=[CH2:1].[PH3:3] → O=C(CC1CC1)[CH2:2][CH2:1][PH2:3] (addition): broken P3-H4; formed C1-P3, C2-H4; activation energy 37.6 ± 0.6 kcal/mol, ΔE -24.9 ± 0.6 kcal/mol


CC(=O)/[CH:2]=[CH:1]/C(C)(C)C.[PH3:3] → CC(=O)[CH2:2][CH:1](C(C)(C)C)[PH2:3] (addition): broken P3-H4; formed C1-P3, C2-H4; activation energy 47.1 ± 0.7 kcal/mol, ΔE -19.3 ± 0.7 kcal/mol

CC(C)(C)/C=C/[C:1](C)=[O:2].[PH3:3] → CC(C)(C)/C=C/[CH:1](C)[O:2][PH2:3] (addition): broken P3-H4; formed C1-H4, O2-P3; activation energy 66.5 ± 0.7 kcal/mol, ΔE -11.4 ± 0.7 kcal/mol

CC(=O)/[CH:2]=[CH:1]/C(C)(C)C.[PH3:3] → CC(=O)[CH:2]([CH2:1]C(C)(C)C)[PH2:3] (addition): broken P3-H4; formed C1-H4, C2-P3; activation energy 70.1 ± 0.8 kcal/mol, ΔE -21.3 ± 0.7 kcal/mol

CC(C)(C)/C=C/[C:1](=O)[CH3:2].[PH3:3] → CC(C)(C)/C=C/[C:1](=O)[PH2:3].[CH4:2] (exchange): broken C1-C2, P3-H4; formed C1-P3, C2-H4; activation energy 80.2 ± 0.7 kcal/mol, ΔE -0.5 ± 0.7 kcal/mol


OB(O)CC(C=[CH2:1])=[O:2].[PH3:3] → OB(O)C/C(=C/[CH2:1][PH2:3])[OH:2] (addition): broken P3-H4; formed C1-P3, O2-H4; activation energy 40.8 ± 0.6 kcal/mol, ΔE -13.3 ± 0.6 kcal/mol

O=C(CB(O)O)[CH:2]=[CH2:1].[PH3:3] → O=C(CB(O)O)[CH:2]([CH3:1])[PH2:3] (addition): broken P3-H4; formed C1-H4, C2-P3; activation energy 44.6 ± 2.1 kcal/mol, ΔE -28.1 ± 0.6 kcal/mol

O=C(CB(O)O)[CH:2]=[CH2:1].[PH3:3] → O=C(CB(O)O)[CH2:2][CH2:1][PH2:3] (addition): broken P3-H4; formed C1-P3, C2-H4; activation energy 50.3 ± 0.6 kcal/mol, ΔE -24.1 ± 0.6 kcal/mol